Lowest calculated barriers found (gas phase, electronic energies; products apart, ions in contact; closed-shell steps only; machine-learned potential, ±0.03 eV)

Reactions of COC(C)CC(C)(C)OC

| product | reaction energy (eV) | barrier (eV) | kind |
|---|---|---|---|
| C=CCC(C)(C)OC.CO | 0.80 | 2.98 | loss of methanol |
| C/C=C\C(C)(C)OC.CO | 0.81 | 3.20 | loss of methanol |

Reactions of CN[C@@H](C)O[C@@](C)(O)Cl

| product | reaction energy (eV) | barrier (eV) | kind |
|---|---|---|---|
| C/C=[NH+]/C.CC(=O)O.[Cl-] | 0.19 | 0.85 |  |
| C=C(O)Cl.CNC(C)O | 1.31 | 3.56 |  |

Reactions of C=C(SC)[C@@H](C)[C@H](N)O

| product | reaction energy (eV) | barrier (eV) | kind |
|---|---|---|---|
| C/C=C(\C)SC.NC=O | 0.06 | 1.63 |  |
| C/C=C(/C)SC.NC=O | 0.01 | 1.69 |  |
| C=C(SC)C(C)C=O.N | 0.47 | 1.90 | loss of ammonia |
| C=C(SC)C(C)C=N.O | 0.60 | 2.62 | loss of water |
| C=C(CC)SC.NC=O | 0.03 | 3.32 |  |

Reactions of C=C1COC1(F)ON

| product | reaction energy (eV) | barrier (eV) | kind |
|---|---|---|---|
| C=C(CF)C(=O)ON | -1.20 | 2.42 |  |
| C=C(C[NH2+][O-])C(=O)F | -0.43 | 2.52 |  |
| C=C=C.NOC(=O)F | 0.16 | 2.82 | retro-[2+2] cycloaddition |
| C=C=C(F)ON.C=O | 1.78 | 2.91 | retro-[2+2] cycloaddition |